Isomers, calculated energies in kcal/mol (electronic energies, gas phase; best shapes found; ±0.5 kcal/mol)

isomer,energy
COC1CC(C)=C1C=O,0
CO[C@@H]1C[C@H](C)C1=C=O,3
C=CCC(C#CO)OC,32
CO[C@@H]1[C@@H]2[C@H](C)[C@]21C=O,83

isomer,energy
[BH3-]OC(=[OH+])CC1CO1,0
[BH3-][O+](CC=O)C(=C)O,25
[BH3-][OH+][C@@]1(O)C[C@@H]2O[C@@H]21,36

isomer,energy
N/C=C(/Br)C=S,0
N=C/C(Br)=C\S,8
N=CC(Br)C=S,13

isomer,energy
CCC#CCCC=O,0
CC/C=C1\CC1C=O,4
CCC#CC/C=C/O,9
CC=C=C1CC1CO,28